Computed reactions and their energies (electronic energies, gas phase; reactants and products apart; ±0.6 kcal/mol)

Reactions of CP(C)C.O=C/C=C/Br

| product | reaction energy (kcal/mol) | kind |
|---|---|---|
| CP(C)CC(Br)/C=C\O | -16.4 | addition |
| CP(C)CC(O)/C=C/Br | -10.7 | addition |
| CC(Br)/C=C\OP(C)C | -26.2 |  |
| C=CBr.CP(C)CC=O | 3.0 |  |

Reactions of CP(C)C.NC/C=C/C=O

| product | reaction energy (kcal/mol) | kind |
|---|---|---|
| CP(C)CC(/C=C\O)CN | -10.1 | addition |
| CP(C)CC(CN)CC=O | -18.9 | addition |
| CP(C)CC(O)/C=C/CN | -8.5 | addition |

Reactions of CP(C)C.O=C/C=C/Oc1ccccc1

| product | reaction energy (kcal/mol) | kind |
|---|---|---|
| CP(C)CC(/C=C\O)Oc1ccccc1 | -10.7 | addition |

Reactions of CP(C)C.O=C/C=C\S

| product | reaction energy (kcal/mol) | kind |
|---|---|---|
| CP1(C)(C)SCC1C=O | -7.7 |  |
| CP(C)CC(S)/C=C\O | -10.5 | addition |

Reactions of C=CO.CP(C)/C=C/C=O

| product | reaction energy (kcal/mol) | kind |
|---|---|---|
| CP(C)C(CC=O)CC=O | -26.1 | addition |
| CP(C)CC(C=O)CC=O | -28.2 | addition |
| C[C@@H](O)[C@H](C=C=O)P(C)C | -21.2 | addition |
| C=COC(CC=O)P(C)C | -8.1 | addition |
| CP(C)C(/C=C/O)CC=O | -19.4 | addition |

Reactions of C=CO.O=C/C=C/Oc1ccccc1

| product | reaction energy (kcal/mol) | kind |
|---|---|---|
| O=CCC(C=O)COc1ccccc1 | -26.6 | addition |

Reactions of C=CO.O=C/C=C/[SiH3]

| product | reaction energy (kcal/mol) | kind |
|---|---|---|
| O[C@@H]1C[C@H]([SiH3])C=CO1 | -31.1 | [4+2] cycloaddition |
| O=CCC(C=O)C[SiH3] | -29.9 | addition |
| O[C@@H]1COC=C[C@@H]1[SiH3] | -25.4 | [4+2] cycloaddition |

Reactions of C=CO.N/C=C\C=O

| product | reaction energy (kcal/mol) | kind |
|---|---|---|
| NC(CC=O)CC=O | -17.1 | addition |
| N[C@@H]1C=CO[C@@H](O)C1 | -18.8 | [4+2] cycloaddition |
| N[C@@H]1C=CO[C@H](O)C1 | -17.3 | [4+2] cycloaddition |
| C[C@@H](O)[C@@H](C=N)C=O | -14.4 | addition |